Computed reactant, transition state and product (gas phase, no zero-point energy; ±0.7 kcal/mol)

CC(=O)OC(C)C(F)(F)F → C=CC(F)(F)F.CC(=O)O (loss of acetic acid)

Reactant (Å):
C 1.14 -0.31 -2.46
C 0.17 -0.16 -1.33
O -1.03 -0.09 -1.42
O 0.84 -0.08 -0.15
C 0.13 0.03 1.08
C -0.87 -1.08 1.35
C -0.48 1.42 1.27
F -0.63 1.63 2.59
F 0.32 2.37 0.79
F -1.68 1.58 0.72
H 1.73 0.60 -2.54
H 0.59 -0.48 -3.38
H 1.82 -1.13 -2.25
H 0.93 -0.01 1.82
H -1.24 -0.99 2.37
H -1.70 -1.03 0.66
H -0.36 -2.04 1.24

Transition state (Å), 50.6 kcal/mol above it:
C 0.79 -0.34 -2.67
C 0.12 -0.27 -1.34
O -0.97 -0.90 -1.17
O 0.69 0.40 -0.42
C 0.17 0.01 1.34
C -0.87 -0.93 1.41
C -0.12 1.45 1.68
F -0.35 1.53 3.00
F 0.88 2.26 1.40
F -1.21 1.89 1.06
H 1.42 0.54 -2.83
H 0.04 -0.42 -3.45
H 1.42 -1.23 -2.70
H 1.18 -0.28 1.57
H -1.84 -0.56 1.71
H -1.06 -0.99 0.05
H -0.61 -1.93 1.71

Product (Å), at 9.0 kcal/mol:
C 1.79 -0.74 -2.83
C 1.14 -0.59 -1.48
O -0.18 -0.37 -1.59
O 1.71 -0.65 -0.42
C -0.56 0.46 1.70
C -0.95 -0.81 1.73
C -1.47 1.59 2.04
F -1.00 2.29 3.08
F -1.58 2.44 1.01
F -2.71 1.19 2.36
H 2.86 -0.83 -2.71
H 1.54 0.12 -3.45
H 1.39 -1.63 -3.32
H 0.45 0.74 1.44
H -1.96 -1.08 2.00
H -0.53 -0.29 -0.69
H -0.25 -1.60 1.49

Changing bonds at start, saddle and product (Å; atoms numbered as listed): O4–C5 1.43, 1.88, 3.30; C6–H16 1.08, 1.37, 2.52; O3–H16 2.38, 1.23, 0.97